Easiest reactions found, calculated (gas phase, electronic energies; reactants and products apart; closed-shell steps only)

{"reactant": "C=CN(CO)OCC(O)CF", "reactions_ev": [{"product": "C/C=N/CO.O=CC(O)CF", "barrier": 1.33, "reaction_energy": -1.29, "error": 0.04}, {"product": "C=CNOCC(O)CF.C=O", "barrier": 2.28, "reaction_energy": 0.85, "error": 0.03, "type": "loss of formaldehyde"}, {"product": "C=C=NCO.OCC(O)CF", "barrier": 2.69, "reaction_energy": -0.56, "error": 0.03}]}


{"reactant": "CSC#CCN(C)C", "reactions_ev": [{"product": "CC(=C=S)CN(C)C", "barrier": 2.76, "reaction_energy": -0.65, "error": 0.09, "type": "[1,3] shift of a group"}, {"product": "C[N+](C)(C)CC#C[S-]", "barrier": 3.01, "reaction_energy": 0.73, "error": 0.03, "type": "[1,5] shift of a group"}, {"product": "C.CN(C)C=C=C=S", "barrier": 3.56, "reaction_energy": -0.04, "error": 0.03, "type": "loss of methane"}]}


{"reactant": "C/C=C(\\Cl)N1NS1.C=C1CC1SC", "reactions_ev": [{"product": "CCC(Cl)(CC1=C(SC)C1)N1NS1", "barrier": 1.94, "reaction_energy": -0.77, "error": 0.04, "type": "addition"}]}


{"reactant": "C=CC1=C(Cl)C(O)O1", "reactions_ev": [{"product": "C=CC(=O)/C(Cl)=C/O", "barrier": 0.68, "reaction_energy": -1.05, "error": 0.03, "type": "ring opening"}, {"product": "C=CC(=O)/C(Cl)=C\\O", "barrier": 1.13, "reaction_energy": -1.23, "error": 0.02, "type": "ring opening"}, {"product": "C=CC#CCl.O=CO", "barrier": 2.35, "reaction_energy": 0.39, "error": 0.02, "type": "retro-[2+2] cycloaddition"}]}


{"reactant": "C[C@@](N)(O)[C@](O)(C[SiH3])C(F)=S", "reactions_ev": [{"product": "CC(N)=O.O/C(C[SiH3])=C(/F)S", "barrier": 0.9, "reaction_energy": 0.21, "error": 0.03}, {"product": "CC(=N)O.O/C(C[SiH3])=C(\\F)S", "barrier": 1.36, "reaction_energy": 0.65, "error": 0.03}, {"product": "CC(=O)C(O)(C[SiH3])C(F)=S.N", "barrier": 1.68, "reaction_energy": 0.43, "error": 0.03, "type": "loss of ammonia"}, {"product": "C[C@@](N)(O)[C@]1(O)C[SiH2]S[C@@H]1F", "barrier": 1.81, "reaction_energy": -1.53, "error": 0.03}, {"product": "CC(N)(O)/C(=C\\[SiH3])C(F)=S.O", "barrier": 2.87, "reaction_energy": 0.53, "error": 0.03, "type": "loss of water"}]}


{"reactant": "C=CC(O)C(C)=C=S", "reactions_ev": [{"product": "C[C@@]12C(=S)C[C@@H]1[C@H]2O", "barrier": 1.15, "reaction_energy": 0.16, "error": 0.02}, {"product": "CC#CSC/C=C/O", "barrier": 1.38, "reaction_energy": 0.39, "error": 0.02, "type": "[3,3] sigmatropic shift"}, {"product": "C=C1C(=S)[C@@H](C)[C@H]1O", "barrier": 2.41, "reaction_energy": -0.16, "error": 0.03}, {"product": "C=CC1OC(S)=C1C", "barrier": 2.48, "reaction_energy": 0.39, "error": 0.03}, {"product": "C/C=C\\O.C=C=C=S", "barrier": 2.54, "reaction_energy": 1.44, "error": 0.02}, {"product": "C=C[C@@H]1OC(=S)[C@@H]1C", "barrier": 3.16, "reaction_energy": -0.47, "error": 0.02}]}


{"reactant": "C=CC(PC)C(=C)CN", "reactions_ev": [{"product": "C=C(/C=C/C)CN.C=P", "barrier": 1.86, "reaction_energy": 0.99, "error": 0.03}, {"product": "C=C1CNCCC1PC", "barrier": 2.64, "reaction_energy": -0.66, "error": 0.03}, {"product": "CPC1=C(CN)CCC1", "barrier": 2.97, "reaction_energy": -0.89, "error": 0.09}, {"product": "C=C(CN)C1(PC)CC1", "barrier": 3.16, "reaction_energy": 0.11, "error": 0.09}, {"product": "C=C[C@@H](PC)[C@]1(C)CN1", "barrier": 3.29, "reaction_energy": 0.31, "error": 0.03}]}


{"reactant": "C=CC(N)/C=C/CC=S", "reactions_ev": [{"product": "C=C/C(N)=C\\[C@@H]1C[C@@H]1S", "barrier": 1.6, "reaction_energy": -0.05, "error": 0.03}, {"product": "C=C[C@@]1(N)C[C@@H]1CC=S", "barrier": 2.7, "reaction_energy": 0.17, "error": 0.03}, {"product": "C=C/C=C\\C=C/C=S.N", "barrier": 2.99, "reaction_energy": 0.1, "error": 0.03, "type": "loss of ammonia"}, {"product": "C#CCC=S.C/C=C\\N", "barrier": 3.13, "reaction_energy": 1.41, "error": 0.03}, {"product": "C=[C-]C([NH3+])/C=C/CC=S", "barrier": 3.14, "reaction_energy": 3.0, "error": 0.03, "type": "[1,3] hydrogen shift"}, {"product": "NC1/C=C/C=C\\SCC1", "barrier": 3.6, "reaction_energy": -0.35, "error": 0.03}, {"product": "C=C.N=C/C=C/CC=S", "barrier": 4.64, "reaction_energy": 0.74, "error": 0.03, "type": "loss of ethylene"}]}


{"reactant": "OCC[C@@H]1O[C@H]1S", "reactions_ev": [{"product": "OCCC(O)C=S", "barrier": 1.61, "reaction_energy": -0.54, "error": 0.02}, {"product": "O=CC(S)CCO", "barrier": 2.08, "reaction_energy": -0.93, "error": 0.02}, {"product": "O=C(S)CCCO", "barrier": 2.51, "reaction_energy": -1.37, "error": 0.02}, {"product": "OC/C=C\\C(O)S", "barrier": 2.81, "reaction_energy": -0.37, "error": 0.02}, {"product": "C=C[C@@H]1O[C@H]1S.O", "barrier": 3.16, "reaction_energy": 0.59, "error": 0.02, "type": "loss of water"}]}


{"reactant": "C=C(N)/N=N/C(=C/C)CC", "reactions_ev": [{"product": "C.C=CC(=C)/N=N/C(=C)N", "barrier": 3.71, "reaction_energy": 1.05, "error": 0.03, "type": "loss of methane"}]}


{"reactant": "C=C1NC(=O)C(C)(OC)O1", "reactions_ev": [{"product": "C=C1N=C(O)C(C)(OC)O1", "barrier": 2.35, "reaction_energy": 0.4, "error": 0.03, "type": "[1,3] hydrogen shift"}, {"product": "C=C(OC)C(=O)NC(C)=O", "barrier": 2.53, "reaction_energy": -0.04, "error": 0.03}, {"product": "COC1(C)OC(C)=NC1=O", "barrier": 2.98, "reaction_energy": -0.16, "error": 0.03, "type": "[1,3] hydrogen shift"}, {"product": "C=C=NC(=O)C(C)(O)OC", "barrier": 3.8, "reaction_energy": 1.37, "error": 0.03}]}


{"reactant": "O=COC(O)NCCO", "reactions_ev": [{"product": "O=CNCCO.O=CO", "barrier": 0.33, "reaction_energy": -0.23, "error": 0.03, "type": "loss of formic acid"}, {"product": "O/C=N\\CCO.O=CO", "barrier": 0.62, "reaction_energy": 0.37, "error": 0.03, "type": "loss of formic acid"}, {"product": "NCCO.O=COC=O", "barrier": 1.76, "reaction_energy": 0.5, "error": 0.03}, {"product": "O.O=CO/C=N\\CCO", "barrier": 2.57, "reaction_energy": 0.61, "error": 0.03, "type": "loss of water"}, {"product": "O.O=CO/C=N/CCO", "barrier": 2.81, "reaction_energy": 0.65, "error": 0.03, "type": "loss of water"}]}